Computed reactions, easiest found (electronic energies, gas phase; reactants and products apart; closed-shell steps only)

Reactant: C1OOO1.C=C(C)NNBr
Product: C/C(COOCOBr)=[NH+]\[NH-]
Reaction energy: -229 ± 3 kJ/mol
Barrier: 34 ± 3 kJ/mol


Reactant: N#CN/N=C/SN
Product: N#CSN.N=C=N
Reaction energy: -47 ± 2 kJ/mol
Barrier: 149 ± 2 kJ/mol

Reactant: N#CN/N=C/SN
Product: NSC1N=CN=N1
Reaction energy: -20 ± 2 kJ/mol
Barrier: 334 ± 2 kJ/mol


Reactant: CC1=CC(N)=C(C)C1O
Product: CC1=C(O)C(C)C=C1N
Reaction energy: -14 ± 3 kJ/mol
Barrier: 135 ± 3 kJ/mol

Reactant: CC1=CC(N)=C(C)C1O
Product: CC1=C(O)C(C)C(N)=C1
Reaction energy: -5 ± 3 kJ/mol
Barrier: 154 ± 3 kJ/mol

Reactant: CC1=CC(N)=C(C)C1O
Product: CC1=CC(C)(O)C(N)=C1
Reaction energy: -10 ± 3 kJ/mol
Barrier: 242 ± 3 kJ/mol

Reactant: CC1=CC(N)=C(C)C1O
Product: C[C@@H]1C=C(N)[C@@]2(C)O[C@@H]12
Reaction energy: +52 ± 3 kJ/mol
Barrier: 287 ± 9 kJ/mol


Reactant: NOC1=CCCO1
Product: NC1CCOC1=O
Reaction energy: -272 ± 2 kJ/mol
Barrier: 99 ± 9 kJ/mol

Reactant: NOC1=CCCO1
Product: NOC(=O)C1CC1
Reaction energy: -67 ± 2 kJ/mol
Barrier: 213 ± 2 kJ/mol

Reactant: NOC1=CCCO1
Product: NO[C]/C=C\CO
Reaction energy: +233 ± 2 kJ/mol
Barrier: 364 ± 2 kJ/mol


Reactant: C=N/C(Cl)=C\F.CC(C)(N)C1=NN(S)O1
Product: CC(N)(CC/N=C(/Cl)CF)C1=NN(S)O1
Reaction energy: -119 ± 4 kJ/mol
Barrier: 241 ± 5 kJ/mol


Reactant: O=C1OC2=CCC1C2=O
Product: O=C1C(=O)[C@@H]2C[C@H]1C2=O
Reaction energy: -210 ± 2 kJ/mol
Barrier: 85 ± 2 kJ/mol

Reactant: O=C1OC2=CCC1C2=O
Product: C=CC(=O)C(=O)C=C=O
Reaction energy: -240 ± 2 kJ/mol
Barrier: 105 ± 2 kJ/mol

Reactant: O=C1OC2=CCC1C2=O
Product: O=C=C1OC(=O)[C@@H]2C[C@H]12
Reaction energy: -183 ± 2 kJ/mol
Barrier: 107 ± 2 kJ/mol